Reactions found by calculation (gas phase, electronic energies; reactants and products apart; closed-shell steps only; machine-learned potential)

reactant: CO[C@@H]1CCC[C@:2]1([CH2:1]C)[F:3]
product: COC1CCC/[C:2]1=[CH:1]\C.[FH:3]
bonds: broken C1–H4, C2–F3; formed F3–H4
barrier: 2.58 ± 0.03 eV
reaction energy: 0.59 ± 0.03 eV

reactant: CC[C@@:1]1([F:2])[C@H](OC)CC[CH2:3]1
product: CC[C@@H:1]1[C@H](OC)CC[C@@H:3]1[F:2]
bonds: broken C1–F2, C3–H4; formed C1–H4, F2–C3
barrier: 3.63 ± 0.03 eV
reaction energy: 0.11 ± 0.03 eV

reactant: CC[C@@]1(F)[C@H](OC)[CH2:3][CH2:2][CH2:1]1
product: CC[C@@](F)([C@H](OC)[CH:3]=[CH2:2])[CH3:1]
bonds: broken C1–C2, C3–H4; formed C1–H4
barrier: 4.17 ± 0.09 eV
reaction energy: 0.66 ± 0.03 eV

* * *

reactant: CC(C)(Br)[N:2]=C=[C:1](C)[CH:3](C)[NH2:4]
product: CC(C)(Br)[NH:2]C#[C:1]C.C[CH:3]=[NH:4]
bonds: broken C1–C3, N4–H5; formed N2–H5
barrier: 2.32 ± 0.03 eV
reaction energy: 1.34 ± 0.03 eV

reactant: CC(C)(Br)[N:2]=C=[C:1](C)[CH:3](N)[CH3:4]
product: CC(C)(Br)[NH:2]C#[C:1]C.N[CH:3]=[CH2:4]
bonds: broken C1–C3, C4–H5; formed N2–H5
barrier: 2.73 ± 0.03 eV
reaction energy: 1.47 ± 0.03 eV

reactant: CC(=C=NC(C)(C)Br)[CH:1]([CH3:2])[NH2:3]
product: CC(=C=NC(C)(C)Br)[CH:1]=[CH2:2].[NH3:3]
bonds: broken C1–N3, C2–H4; formed N3–H4
barrier: 3.35 ± 0.03 eV
reaction energy: 0.60 ± 0.03 eV

* * *

reactant: ClC=[C:3]=C1C[NH:4]1.NC(O)(O)[C:2]#[CH:1]
product: NC(O)(O)/[CH:2]=[CH:1]/[C:3](=C\Cl)C1=[N:4]C1
bonds: broken N4–H5; formed C1–C3, C2–H5
barrier: 0.85 ± 0.04 eV
reaction energy: -2.96 ± 0.04 eV

reactant: C#CC(N)(O)O.ClC=[C:1]=C1C[NH:2]1
product: C#CC(N)(O)O.Cl/C=[CH:1]/C1=[N:2]C1
bonds: broken N2–H3; formed C1–H3
barrier: 2.78 ± 0.04 eV
reaction energy: -0.96 ± 0.04 eV